Lowest calculated barriers found (gas phase, no zero-point energy; relative to the pair in contact; from a machine-learned potential, ±2 kJ/mol)

# CC(=O)CC(=O)O.[Cl-]

| product | reaction energy (kJ/mol) | barrier (kJ/mol) |
|---|---|---|
| CC([O-])(CCl)C(=O)O | +120 | 220 |